Computed activation energies (gas phase, no zero-point energy; relative to separate molecules; machine-learned potential, ±0.9 kcal/mol)

reactant: CC(=S)OC#N.CC(O)=C=CBr
product: CC(=O)/C(=C/Br)C(C)(S)OC#N
barrier: 14.6 kcal/mol